Computed reactions and their energies (gas phase, electronic energies; machine-learned potential, ±2 kJ/mol)

C=C1NCC/C1=N/N

| product | reaction energy (kJ/mol) | kind |
|---|---|---|
| CC1=C(N=N)CCN1 | -6 | [1,5] hydrogen shift |
| CC1=NCC/C1=N/N | -25 | [1,3] hydrogen shift |
| C=C1NCC[C-]1[NH+]=N | 79 | [1,2] hydrogen shift |
| C=C1NCC=C1NN | 22 | [1,3] hydrogen shift |
| C=C1[NH2+]CC=C1[N-]N | 232 | hydrogen shift |